Ring closure (ring of 5), calculated reaction energy (gas phase, no zero-point energy; from a machine-learned potential)

(reaction energy; eV)
O=C=C(NP)C1=C=CO[C]1>>O=C=C1N[PH2]=C2OC=C=C12  -1.38 ± 0.09
CS/C(O)=N\C(=C=S)C(=O)Br>>C[S+]1C(=S)/C(=C(\[O-])Br)N=C1O  +0.48 ± 0.03
CC(C)(C)C(=O)SN=C=S>>CC(C)(C)c1oc([S-])n[s+]1  +0.59 ± 0.03
N/C=C(/O)C#CBr>>OC1=C[NH2+]C(Br)=[C-]1  +1.09 ± 0.02
NCOCC(S)=C=CO>>O/C=[C-]/C1(S)COC[NH2+]1  +1.50 ± 0.03
C=CN(C)C#CCCBr>>C[N+]1=CCC(CCBr)=[C-]1  +0.33 ± 0.03